Hydrogen shift, calculated (gas phase, electronic energies; closed-shell steps only)

barrier, reaction energy in kJ/mol
CC1=N[SiH2]N([SiH3])C1=S | CC1=N[SiH]=[N+]([SiH3])C1[S-] | 344 ± 3 | +210 ± 3
C=NC1CSC=C(Cl)O1 | C=N[C-]1CSCC(Cl)=[O+]1 | 248 ± 3 | +170 ± 9
COC(C)C1=COCC1 | COC(C)C1=C[OH+]C[CH-]1 | 351 ± 2 | +319 ± 2
C/C(O)=[O+]/Cc1ccc(C(F)(F)F)cc1 | CC(=O)OCC1=C[CH+]C(C(F)(F)F)=CC1 | 101 ± 4 | +89 ± 4
C=N[C@H]1NC[C@@H]1C(C)(C)C[SiH3] | C=NC1[NH2+]C[C-]1C(C)(C)C[SiH3] | 329 ± 3 | +264 ± 3
CN1CNCC1O | C[NH+]1CN[CH-]C1O | 347 ± 2 | +264 ± 2
C[SiH2]C(C)(ON)OC1CNC1 | C[SiH2]C(C)(ON)O[C-]1C[NH2+]C1 | 320 ± 3 | +268 ± 3
O=CC1COCN1 | O=CC1[CH-]OC[NH2+]1 | 347 ± 2 | +278 ± 2
C[C@]1([C@H](S)Cl)OCCC1=O | C[C@]1([C@H](S)Cl)[OH+]CC=C1[O-] | 323 ± 3 | +243 ± 3
CN1C(=S)CC(=O)C1N | CN1C(=[NH2+])C(=O)CC1[S-] | 301 ± 3 | +93 ± 3